Computed reactions, easiest found (electronic energies, gas phase; products apart)

**CC#CN(O)CS**

| product | barrier (eV) | reaction energy (eV) |
|---|---|---|
| CC1[C]N(O)CS1 | 1.32 ± 0.02 | -0.56 ± 0.02 |
| CC#C[NH+](O)C[S-] | 1.59 ± 0.02 | +1.06 ± 0.02 |
| CC(O)=C=NCS | 2.10 ± 0.09 | -1.78 ± 0.02 |
| CC#CN(S)CO | 2.53 ± 0.03 | -1.05 ± 0.02 |
| C=C=C=NCS.O | 2.76 ± 0.02 | -0.78 ± 0.02 |

**CN1OC=C1CN**

| product | barrier (eV) | reaction energy (eV) |
|---|---|---|
| C/N=C(/C=O)CN | 0.80 ± 0.02 | -2.39 ± 0.02 |
| C/N=C(\C=O)CN | 1.04 ± 0.09 | -2.24 ± 0.02 |
| CN1O[C]C1CN | 2.59 ± 0.02 | +1.61 ± 0.02 |